Computed reactions, easiest found (electronic energies, gas phase; closed-shell steps only; ±0.03 eV)

CCCC1=NC(C)CO1
* CCCC(=O)N=C(C)C, barrier 2.93 eV   ΔE = -0.06 eV
* C=CCOC(=N)CCC, barrier 3.22 eV   ΔE = +0.78 eV
* CCC=C=NC(C)CO, barrier 3.38 eV   ΔE = +1.40 eV
* CCC/C=N/C(C)C=O, barrier 3.84 eV   ΔE = +0.75 eV
* CCCC#[N+][C-](C)CO, barrier 4.00 eV   ΔE = +2.31 eV